Calculated reaction energies (gas phase, no zero-point energy; products apart; from a machine-learned potential)

Reactant: C=C(NOCN)C(C)CC
Product: CCC(C)C(C)=N.NC=O
Reaction energy: -46.6 ± 0.7 kcal/mol

Reactant: C=C(NOCN)C(C)CC
Product: C=C(NO)C(C)CC.C=N
Reaction energy: +21.7 ± 0.7 kcal/mol

Reactant: C/C=C(/NC)C(=N)CNC
Product: C=C/C(NC)=C(\N)CNC
Reaction energy: +5.3 ± 0.7 kcal/mol

Reactant: C/C=C(/NC)C(=N)CNC
Product: C=[NH+]C/C([NH-])=C(\CC)NC
Reaction energy: +43.4 ± 2.1 kcal/mol

Reactant: C/C=C(/NC)C(=N)CNC
Product: C=C(N)/C(=C\C)NC.C=N
Reaction energy: +17.5 ± 0.7 kcal/mol

Reactant: C/C=C(/NC)C(=N)CNC
Product: CC/C(=N/C)C(=N)CNC
Reaction energy: -0.9 ± 0.7 kcal/mol